Loss of propene: 6 computed examples (gas phase, no zero-point energy; products apart; closed-shell steps only; ±0.6 kcal/mol)

barrier, reaction energy in kcal/mol
- C#CC(N)(S)CCC → C=C=C(N)S.C=CC: 58.4, 20.8
- CCCOC(C)C#CCO → C=CC.CC(O)C#CCO: 72.7, 16.2
- C=CCN(C)F → C=CC.C=NF: 50.9, 11.5
- C=CCC(S)C(=C)O → C=C(O)C=S.C=CC: 35.9, 14.7
- COCC(=S)C(C)C → C=CC.COCC=S: 65.8, 29.3
- CC(C)C(C)(CO)N=N → C/C(CO)=N/N.C=CC: 51.6, 20.5